Calculated barriers (gas phase, no zero-point energy; relative to separate molecules; closed-shell steps only; machine-learned potential, ±2 kJ/mol)

**C=C(S)N=C=CCO**

| product | barrier (kJ/mol) |
|---|---|
| C=C=S.N#CCCO | 113 |
| OC/C=C1/CC(S)=N1 | 141 |
| C=C([S-])[NH+]=C=CCO | 171 |
| CC(=S)N=C=CCO | 232 |
| C/C(S)=N/[C]/C=C/O | 245 |

**CNOC=C=O.O=C1SC12CC2**

| product | barrier (kJ/mol) |
|---|---|
| CN(OC=C=O)C(=O)C1(S)CC1 | 19 |
| CNOC(=C=O)C(=O)C1(S)CC1 | 59 |

**C/C=C1\NC=NC1=N**

| product | barrier (kJ/mol) |
|---|---|
| C/C=C1\N[C]NC1=N | 304 |
| CCC1=NC=NC1=N | 306 |
| C/C=C(/C#N)NC=N | 306 |
| C=CC1=[NH+]CN=C1[NH-] | 409 |
| C/C=C1\N=CN=C1N | 429 |